Computed reactions, easiest found (gas phase, electronic energies; products apart; closed-shell steps only; from a machine-learned potential)

FC[C@H]1N[C@@H]1Br

| product | reaction energy (kcal/mol) | barrier (kcal/mol) | kind |
|---|---|---|---|
| FC/C=[NH+]/[CH-]Br | 23 ± 1 | 43 ± 1 | ring opening |
| Br.FCC1C=N1 | 27 ± 1 | 48 ± 1 | loss of hydrogen bromide |
| FCC/N=C/Br | -12 ± 1 | 63 ± 1 |  |
| N=C(CF)CBr | -19 ± 1 | 66 ± 2 |  |

CC#C[C@H]1N[C@@H]1OC(C)=O

| product | reaction energy (kcal/mol) | barrier (kcal/mol) | kind |
|---|---|---|---|
| CC#CC(C=N)OC(C)=O | -12 ± 1 | 58 ± 2 |  |
| C=C=C=CC(N)OC(C)=O | -5 ± 1 | 65 ± 1 |  |
| CC#CC1=CN1.CC(=O)O | 51 ± 1 | 67 ± 1 | loss of acetic acid |
| C=C=O.CC#C[C@H]1N[C@@H]1O | 39 ± 1 | 76 ± 1 | loss of ketene |
| CC=C=CC(=N)OC(C)=O | -22 ± 1 | 88 ± 1 |  |
| CC#C[C@@H]1[C@H]2O[C@@](C)(O)N12 | 27 ± 1 | 89 ± 1 |  |
| CC1=C=C2N[C@@H]2O[C@@H](C)O1 | 46 ± 1 | 96 ± 1 |  |

O=C(O)C[C@H]1N[C@@H]1C(=O)O

| product | reaction energy (kcal/mol) | barrier (kcal/mol) | kind |
|---|---|---|---|
| NC(/C=C/C(=O)O)C(=O)O | -8 ± 1 | 58 ± 1 |  |
| O=C(O)C[C@@H]1[C@@H]2N1C2(O)O | 40 ± 1 | 66 ± 1 |  |
| O=C([O-])/C=[NH+]/CCC(=O)O | 11 ± 1 | 72 ± 1 |  |
| C[C@H]1N[C@@H]1C(=O)O.O=C=O | -6 ± 1 | 77 ± 1 | loss of carbon dioxide |
| O.O=C=C[C@H]1N[C@@H]1C(=O)O | 39 ± 1 | 79 ± 1 | loss of water |
| O=C(O)CC1[NH2+]/C1=C(/[O-])O | 41 ± 1 | 87 ± 1 |  |

C=CC[C@H]1N[C@@H]1C(=C)C

| product | reaction energy (kcal/mol) | barrier (kcal/mol) | kind |
|---|---|---|---|
| C=CC/C=[NH+]/[CH-]C(=C)C | 16 ± 1 | 39 ± 1 | ring opening |
| C=CC/C=[NH+]\[CH-]C(=C)C | 14 ± 1 | 52 ± 2 | ring opening |
| C=C(C)C1C=N1.C=CC | 30 ± 1 | 55 ± 1 | loss of propene |
| C=CCC(=N)C=C(C)C | -19 ± 1 | 63 ± 2 |  |

ClC[C@H]1N[C@H]1c1ccco1

| product | reaction energy (kcal/mol) | barrier (kcal/mol) | kind |
|---|---|---|---|
| ClC[CH-]/[NH+]=C/c1ccco1 | 10 ± 1 | 37 ± 1 | ring opening |

O=[N+]([O-])[C@H]1N[C@@H]1CO

| product | reaction energy (kcal/mol) | barrier (kcal/mol) | kind |
|---|---|---|---|
| O=NO.OCC1C=N1 | 29 ± 1 | 44 ± 1 |  |
| N=CC(CO)ON=O | -9 ± 1 | 59 ± 1 |  |
| O=NO[C@H]1N[C@@H]1CO | 3 ± 1 | 66 ± 1 | [1,2] shift of a group |
| [O-]/[N+](O)=C1\NC1CO | 33 ± 1 | 69 ± 1 | [1,3] hydrogen shift |

c1ccc(C[C@H]2N[C@H]2Oc2ccccc2)cc1

| product | reaction energy (kcal/mol) | barrier (kcal/mol) | kind |
|---|---|---|---|
| N=C(CCc1ccccc1)Oc1ccccc1 | -25 ± 1 | 67 ± 2 |  |

CC(=O)O[C@H]1N[C@@H]1c1ccc(C)cc1

| product | reaction energy (kcal/mol) | barrier (kcal/mol) | kind |
|---|---|---|---|
| CC(=O)O.Cc1ccc(C2C=N2)cc1 | 22 ± 1 | 35 ± 1 | loss of acetic acid |
| CC(=O)O/C=N/Cc1ccc(C)cc1 | -12 ± 1 | 62 ± 1 |  |
| CC(=O)O.Cc1ccc(C2=CN2)cc1 | 50 ± 1 | 69 ± 1 | loss of acetic acid |
| CC(=O)OC(=N)/C=C1/C=CC(C)=CC1 | 4 ± 1 | 77 ± 2 |  |

COC[C@H]1N[C@@H]1SC

| product | reaction energy (kcal/mol) | barrier (kcal/mol) | kind |
|---|---|---|---|
| COC[CH-]/[NH+]=C/SC | 18 ± 1 | 44 ± 1 | ring opening |
| COCC/N=C/SC | -15 ± 1 | 67 ± 1 |  |
| COCC1C=N1.CS | 33 ± 1 | 69 ± 1 | loss of methanethiol |
| COC/C=N/CSC | -9 ± 1 | 70 ± 1 |  |
| CO/C=C/C(N)SC | -14 ± 1 | 74 ± 1 |  |
| CO/C=C\C(N)SC | -13 ± 1 | 76 ± 1 |  |
| CO[C@H]1CN[C@@H]1SC | -2 ± 1 | 82 ± 1 |  |

N#CC[C@H]1N[C@H]1OC(F)(F)F

| product | reaction energy (kcal/mol) | barrier (kcal/mol) | kind |
|---|---|---|---|
| N#CCC1C=N1.OC(F)(F)F | 23 ± 1 | 56 ± 1 |  |

CS[C@H]1N[C@@H]1c1ccc(C#N)cc1

| product | reaction energy (kcal/mol) | barrier (kcal/mol) | kind |
|---|---|---|---|
| CSC(=N)Cc1ccc(C#N)cc1 | -21 ± 1 | 60 ± 2 |  |
| CS.N#Cc1ccc(C2C=N2)cc1 | 32 ± 1 | 67 ± 1 | loss of methanethiol |
| CS/C=N/C=C1/C=CC(C#N)=CC1 | 10 ± 1 | 76 ± 1 |  |

C=C[C@H]1N[C@@H]1C(F)(F)F

| product | reaction energy (kcal/mol) | barrier (kcal/mol) | kind |
|---|---|---|---|
| C=C[CH-]/[NH+]=C/C(F)(F)F | 14 ± 1 | 37 ± 1 | ring opening |
| C=C[CH-]/[NH+]=C\C(F)(F)F | 14 ± 1 | 49 ± 1 | ring opening |
| FC(F)(F)C1C=CCN1 | -22 ± 1 | 52 ± 2 | [1,3] shift of a group |
| C/C=C\C(=N)C(F)(F)F | -15 ± 1 | 62 ± 2 |  |
| C=CCC(=N)C(F)(F)F | -13 ± 1 | 65 ± 2 |  |
| C/C=C\N=C/C(F)(F)F | -8 ± 1 | 70 ± 1 |  |
| C=[C-][C@H]1[NH2+][C@@H]1C(F)(F)F | 72 ± 1 | 75 ± 1 | [1,3] hydrogen shift |
| C=CC1NC1=C(F)F.F | 45 ± 1 | 88 ± 1 | loss of hydrogen fluoride |